Substituent effects on [R]C#C with phenol ([4+2] cycloaddition), calculated (electronic energies, gas phase; relative to separate molecules; lowest routes found)

R = fluoro: C#CF.Oc1ccccc1 → O[C@@]12C=C[C@@H](C=C1)C=C2F

| R | barrier (kJ/mol) | reaction energy (kJ/mol) |
|---|---|---|
| fluoro | 152 ± 3 | -70 ± 3 |
| silyl | 152 ± 3 | 7 ± 3 |
| methoxy | 154 ± 2 | -57 ± 2 |
| trimethylsilyl | 158 ± 4 | 11 ± 4 |
| H | 163 ± 2 | -11 ± 2 |